Substituent effects on [R]CS(=O)(=O)Cl with methanol (addition), calculated (gas phase, electronic energies; relative to separate molecules; lowest routes found; ±0.8 kcal/mol)

R = oxiranyl: CO.O=S(=O)(Cl)CC1CO1 → COS(=O)(O)(Cl)CC1CO1

R,barrier / kcal/mol,reaction energy / kcal/mol
hydroxy,35.2,27.6
4-pyridyl,39.5,29.5
oxiranyl,39.5,29.6
acetoxy,39.7,29.5
trifluoromethoxy,40.0,30.3
aminomethyl,40.5,31.4
4-methylphenyl,41.4,31.0
bromo,46.5,33.8
cyclobutyl,49.3,33.7